Loss of acetone, calculated (electronic energies, gas phase; products apart; closed-shell steps only; ±3 kJ/mol)

(reaction energy; kJ/mol)
- C=C(C)ON(CF)CN=N → CC(C)=O.N=N/C=N/CF: -139
- CC(C)(O)CC(=O)C1(Br)CO1 → C=C(O)C1(Br)CO1.CC(C)=O: 87
- C=C(C)OC(C)SC(N)=O → C=CSC(N)=O.CC(C)=O: 29
- C=C(C)ON(CF)CN=N → CC(C)=O.N=NC/N=C/F: -157
- C=C(C)ON(CF)CN=N → CC(C)=O.N=NC/N=C\F: -158
- C=C(C)OCC(C)C#CC → C=C(C)C#CC.CC(C)=O: 7
- CC(C)(O)CC(=O)Cl → C=C(O)Cl.CC(C)=O: 132
- CC(C)(O)C1(C)CCCCO1 → CC(C)=O.CC1CCCCO1: 44